Loss of water: 10 computed examples (electronic energies, gas phase; products apart; closed-shell steps only; machine-learned potential)

(barrier, reaction energy; kJ/mol)
- C[C@H](N=C=S)[C@@H](O)S → CC(C=S)N=C=S.O: 170 ± 2, 62 ± 2
- CC(/C=C/O)CO → C#CC(C)CO.O: 346 ± 1, 112 ± 1
- CNC1=CCN(O)N1C → CNc1ccnn1C.O: 103 ± 3, -220 ± 3
- C=C[C@](N)(O)[C@](C)(F)CC → C=CC(=N)C(C)(F)CC.O: 224 ± 3, 34 ± 3
- C=C[C@](O)(S)[C@@H](C)Cl → C=C=C(S)C(C)Cl.O: 330 ± 2, 101 ± 2
- C=CN/N=C(\F)C(C)(O)F → C=CN/N=C(\F)C(=C)F.O: 361 ± 3, 97 ± 3
- C#C[C@H](N=C)[C@]1(C)N[C@@H]1O → C#C[C@H](N=C)[C@@]1(C)C=N1.O: 271 ± 3, 106 ± 3
- CC[Si](C)(O)CF → CC/[Si](C)=C\F.O: 339 ± 2, 329 ± 2
- N[C@H](O)[C@@H](F)OC1=NC1 → N/C=C(/F)OC1=NC1.O: 291 ± 3, 98 ± 3
- C/C(CC(O)O)=C(/C)N=S → C/C(CC=O)=C(/C)N=S.O: 197 ± 9, 51 ± 9